Computed reactions, easiest found (gas phase, electronic energies; reactants and products apart; closed-shell steps only)

# C=C=C=C(O)CC

| product | barrier (eV) | reaction energy (eV) |
|---|---|---|
| CC#CC(=O)CC | 1.86 ± 0.01 | -0.81 ± 0.01 |
| C=C=CC(=O)CC | 1.89 ± 0.01 | -0.86 ± 0.01 |
| CC#CC1(O)CC1 | 3.21 ± 0.02 | 0.15 ± 0.01 |
| C=C=C=C=CC.O | 3.75 ± 0.02 | 1.07 ± 0.01 |
| C=C=C=C=O.CC | 3.93 ± 0.01 | 0.67 ± 0.01 |

# C[C@@]1(Br)C(=O)C[C@H]1O

| product | barrier (eV) | reaction energy (eV) |
|---|---|---|
| C/C(Br)=C(\O)CC=O | 1.50 ± 0.02 | -0.08 ± 0.02 |
| C=C(O)C(C)(Br)C=O | 1.67 ± 0.02 | -0.02 ± 0.02 |
| C=CO.CC(Br)=C=O | 2.07 ± 0.02 | 1.37 ± 0.02 |
| C/C(Br)=C\O.C=C=O | 2.25 ± 0.03 | 1.07 ± 0.02 |
| Br.C=C1C(=O)CC1O | 2.60 ± 0.02 | 1.02 ± 0.02 |
| Br.CC1=C(O)CC1=O | 2.74 ± 0.09 | 0.50 ± 0.02 |
| C[C@@]1(Br)C(O)=C[C@H]1O | 3.47 ± 0.02 | 0.44 ± 0.02 |

# O=C/C(Cl)=C/C1=NOO1

| product | barrier (eV) | reaction energy (eV) |
|---|---|---|
| O=C/C(Cl)=C/C(=O)N=O | 0.70 ± 0.09 | -1.86 ± 0.09 |

# C=C(CS)CCSC[SiH3]

| product | barrier (eV) | reaction energy (eV) |
|---|---|---|
| CC1(CCSC[SiH3])CS1 | 2.25 ± 0.03 | -0.25 ± 0.03 |
| C=CCCSC[SiH3].C=S | 2.59 ± 0.09 | 1.28 ± 0.03 |
| C=C(CS)CCS[SiH2]C | 3.07 ± 0.03 | -1.14 ± 0.03 |
| C=CC(=C)CS.[SiH3]CS | 3.24 ± 0.03 | 0.90 ± 0.03 |
| C[C@@]1(CS)CCS[C@H]1[SiH3] | 3.42 ± 0.03 | -0.87 ± 0.03 |
| C=C(CS)C1CSC[SiH2]1.[H][H] | 3.43 ± 0.03 | 0.45 ± 0.03 |

# CC1CNB1N.NOC1=CCS1

| product | barrier (eV) | reaction energy (eV) |
|---|---|---|
| C[C@@H]1CN([C@@]2(ON)CCS2)B1N | 2.76 ± 0.04 | -1.29 ± 0.04 |

# C=C1NC2CC(=C1Br)CO2

| product | barrier (eV) | reaction energy (eV) |
|---|---|---|
| C=C1N=CCC(CO)=C1Br | 2.22 ± 0.03 | -1.39 ± 0.03 |
| C=C1N[C@@H]2C[C@H]3[C@@H](O2)[C@@]13Br | 2.92 ± 0.03 | -1.19 ± 0.03 |
| CC1=C(Br)C2=COC(C2)N1 | 3.67 ± 0.09 | 0.04 ± 0.03 |

# C=CSC(=C)C(=O)C1=CC1

| product | barrier (eV) | reaction energy (eV) |
|---|---|---|
| [O-]/C(C1=CC1)=C1/CCC=[S+]1 | 1.82 ± 0.03 | 0.24 ± 0.03 |
| C#C.CC(=S)C(=O)C1=CC1 | 2.66 ± 0.03 | 1.49 ± 0.03 |

# CCC(/N=C(\C)NN)=C(/C)Br

| product | barrier (eV) | reaction energy (eV) |
|---|---|---|
| C=C(/N=C(/CC)C(C)Br)NN | 1.95 ± 0.03 | 0.42 ± 0.03 |
| CCC1=N/C(=N\N)CC1(C)Br.[H][H] | 3.97 ± 0.03 | 0.44 ± 0.03 |
| C.CC/C(N=C=NN)=C(/C)Br | 4.11 ± 0.03 | 1.21 ± 0.03 |

# C[C@@]1(C(F)F)C[C@@H]1P

| product | barrier (eV) | reaction energy (eV) |
|---|---|---|
| C[C@@]12C[C@@H]1P[C@@H]2F.F | 3.38 ± 0.02 | 0.73 ± 0.02 |
| C[C@@]1(F)C[C@H](P)[C@H]1F | 3.46 ± 0.02 | -0.03 ± 0.02 |
| C=C(C(F)F)C(C)P | 3.50 ± 0.09 | -0.10 ± 0.02 |

# CN1CNCB1O

| product | barrier (eV) | reaction energy (eV) |
|---|---|---|
| C=NCB(O)NC | 2.53 ± 0.02 | 0.16 ± 0.02 |
| CN1C=[NH+]C[BH-]1O | 2.87 ± 0.02 | 0.64 ± 0.02 |
| CNCN(C)B=O | 2.97 ± 0.02 | 0.64 ± 0.02 |
| C=[NH+]C/[B-](O)=N\C | 3.04 ± 0.02 | 2.73 ± 0.02 |
| C=NCN(C)BO | 4.33 ± 0.09 | 0.72 ± 0.02 |
| C.OB1CNC=N1 | 4.84 ± 0.09 | 0.12 ± 0.02 |

# CCC(=S)CS

| product | barrier (eV) | reaction energy (eV) |
|---|---|---|
| CCC1(S)CS1 | 1.48 ± 0.02 | 0.07 ± 0.02 |
| CC/C(S)=C\S | 2.37 ± 0.02 | 0.14 ± 0.02 |

# N/C(S)=C1\CO1

| product | barrier (eV) | reaction energy (eV) |
|---|---|---|
| C=C(O)C(N)=S | 1.00 ± 0.09 | -2.14 ± 0.02 |
| C=C([O-])C(=[NH2+])S | 1.01 ± 0.09 | -0.83 ± 0.02 |